Lowest calculated barriers found (gas phase, no zero-point energy; relative to separate molecules; products apart, ions in contact; closed-shell steps only)

reaction, reaction energy, barrier (kJ/mol)
ClC1COC1 -> ClCC1CO1 | -1 ± 1 | 248 ± 2
ClC1COC1 -> C1=COC1.Cl | +90 ± 2 | 284 ± 1
ClC1COC1 -> C=CCl.C=O | +41 ± 2 | 297 ± 2
ClC1COC1 -> ClC1CCO1 | -20 ± 1 | 305 ± 2
ClC1COC1 -> CO/C=C/Cl | -8 ± 1 | 327 ± 2
ClC1COC1 -> Cl[C-]1C[OH+]C1 | +350 ± 2 | 361 ± 1
CC=C=N/C=C/O -> C/C=C1\N=CC1O | +5 ± 2 | 145 ± 2
CC=C=N/C=C/O -> CC=C=NCC=O | -19 ± 2 | 258 ± 2
CC=C=N/C=C/O -> C#CO.CCC#N | +67 ± 2 | 260 ± 2
CC=C=N/C=C/O -> C=CC1=NC1CO | +39 ± 2 | 270 ± 2
CC=C=N/C=C/O -> CCC1=NC1C=O | -14 ± 2 | 278 ± 2
C=C(S)C1=NC1=O.CC1=COC1F -> C[C@H]1[C@@H](F)O[C@@H]1CC(=S)C1=NC1=O | -133 ± 4 | 82 ± 4
C=C(S)C1=NC1=O.CC1=COC1F -> C=C(S)[C@]1(N=C=O)[C@H]2O[C@H](F)[C@]21C | -208 ± 4 | 83 ± 4
C=C(S)C1=NC1=O.CC1=COC1F -> C=C(S[C@H]1O[C@H](F)[C@@H]1C)C1=NC1=O | -125 ± 4 | 132 ± 4
C=C(S)C1=NC1=O.CC1=COC1F -> C=C1[C@H](F)O[C@H]1[C@](C)(S)C1=NC1=O | -117 ± 4 | 133 ± 4
C=C(S)C1=NC1=O.CC1=COC1F -> C=C(S)[C@H]1C(=O)N1[C@H]1OC(F)=C1C | -83 ± 4 | 164 ± 4
ClN1CCCO1.NC1=CCP1N -> NC1=P(=[NH2+])CC1N1CCCO1.[Cl-] | -138 ± 4 | 94 ± 4